Loss of methanethiol, calculated barrier and reaction energy (gas phase, no zero-point energy; products apart; closed-shell steps only)

(barrier, reaction energy; kJ/mol)
- CSC1(F)C=CCC1 → CS.FC1=CC=CC1: 220 ± 2, +99 ± 2
- CCNC(F)(C=N)SC → CC/N=C(/F)C=N.CS: 243 ± 9, +76 ± 3
- CS[C@@H](C)[C@](O)(Cl)Br → C=CC(O)(Cl)Br.CS: 303 ± 2, +100 ± 2
- CS/C(N)=N\N → CS.N=C=NN: 244 ± 2, +128 ± 2
- CS[C@@H]1C=N[C@@H](C)N1 → CS.Cc1ncc[nH]1: 159 ± 2, -23 ± 2
- CS[C@@]1(O)C(=O)[C@@H]1C → CC1C(=O)C1=O.CS: 226 ± 2, +124 ± 2
- CSC(CO)=C(C)C → CC(C)=C=CO.CS: 367 ± 2, +140 ± 2